Calculated reactions, lowest barriers found (electronic energies, gas phase; from a machine-learned potential, ±0.02 eV)

CC(=O)[C@@H]1[C@H](C)[C@@H]1N
* C/C(O)=C/C(C)C=N, energy change -0.17 eV; activation energy 0.53 eV
* CC1=C[C@H](C)[C@H](N)O1, energy change -0.47 eV; activation energy 1.24 eV  ([1,3] shift of a group)
* C=CC(N)/C=C(/C)O, energy change 0.12 eV; activation energy 1.58 eV
* C=C(O)[C@@H]1[C@H](C)[C@@H]1N, energy change 0.47 eV; activation energy 2.98 eV  ([1,3] hydrogen shift)
* C/C(O)=C1\[C@@H](N)[C@H]1C, energy change 0.95 eV; activation energy 3.11 eV  ([1,3] hydrogen shift)